Computed reactions, easiest found (electronic energies, gas phase; products in contact; closed-shell steps only; from a machine-learned potential, ±0.7 kcal/mol)

reaction, barrier, reaction energy (kcal/mol)
C=NC1CN=C1C -> C=N/C=C(\C)N=C | 29.9 | -4.9
C=NC1CN=C1C -> C=N/C=C(/C)N=C | 42.8 | -0.1
C=NC1CN=C1C -> C=C=NC/C=N/C | 58.6 | 4.1
C=NC1CN=C1C -> CN1[C@H]2C=N[C@]21C | 65.7 | 29.0
C=NC1CN=C1C -> C=NC1CNC1=C | 75.7 | 5.9
CC(=O)[n+]1ccccc1Br -> CC1=[O+][C@H]2C=C[C@@H]1N=C2Br | 50.5 | 42.1
CC(=O)[n+]1ccccc1Br -> BrC1=[N+]=CCC=C1.C=C=O | 64.2 | 61.5
CC(=O)[n+]1ccccc1Br -> CC1=[N+]2C=CC(C=C2Br)O1 | 64.7 | 60.7
CC(=O)[n+]1ccccc1Br -> CC(=[OH+])c1cccc(Br)n1 | 70.0 | 2.6
CC(=O)[n+]1ccccc1Br -> BrC1C=CC=[N+]=C1.C=C=O | 84.7 | 72.3
CC(=O)[n+]1ccccc1Br -> C=[N+]1C=CCC=C1Br.[C-]#[O+] | 102.1 | 33.1
CN1O[C@H]2CO[C@]1(Cl)O2 -> C=N[C@]1(Cl)OC[C@H](O)O1 | 57.2 | -37.3
CN1O[C@H]2CO[C@]1(Cl)O2 -> CN(O)C1(Cl)O[C]CO1 | 63.9 | 41.5